Calculated reactions, lowest barriers found (electronic energies, gas phase; reactants and products apart; closed-shell steps only; from a machine-learned potential)

product, reaction energy, barrier (kJ/mol)

From CC[C@]1(C)OC[C@@H]2O[C@@]21Cl
CC[C@]1(C)OC[C@@H](Cl)C1=O	-89 ± 3	201 ± 3
CC[C@]1(C)OCC(=O)[C@@H]1Cl	-89 ± 3	234 ± 9
C=C(CC)[C@@]1(Cl)O[C@H]1CO	47 ± 3	280 ± 3
C/C=C(\C)[C@@]1(Cl)O[C@H]1CO	41 ± 3	283 ± 3
CC/C(Cl)=C(/C)OCC=O	7 ± 3	293 ± 3
CC[C@]1(C)O[C@@H]2[C@H](O)[C@@]21Cl	89 ± 3	360 ± 9
From NOCC(N)(F)C=S
F.N=C(C=S)CON	54 ± 2	183 ± 2  (loss of hydrogen fluoride)
F.NOCC(N)=C=S	83 ± 2	191 ± 3  (loss of hydrogen fluoride)
N.NC(F)(C=O)C=S	-123 ± 2	278 ± 2  (loss of ammonia)
From C/C(F)=C(\Br)C1(C)C=CC1
C=C/C=C(C)/C(Br)=C(/C)F	-49 ± 3	149 ± 3  (ring opening)
C=C/C=C(C)\C(Br)=C(\C)F	-53 ± 3	150 ± 3  (ring opening)
C[C@H](F)[C@]1(Br)[C@@H]2C=C[C@@]21C	70 ± 3	269 ± 3
From C#CC(F)N=C.CC1=CN=NC1
C=N[C@H](F)C1=CN2C[C@]1(C)C=N2	-119 ± 4	103 ± 4  ([4+2] cycloaddition)
C=N[C@H](F)C1=CN2C[C@@]1(C)C=N2	-120 ± 4	104 ± 4  ([4+2] cycloaddition)
C#C[C@H](F)N1CN2C[C@@]1(C)C=N2	-66 ± 4	125 ± 4  ([4+2] cycloaddition)
C=N[C@H](F)C(=C)[C@H]1N=NC=C1C	-176 ± 4	130 ± 4  (addition)